Loss of methane, calculated reaction energy and barrier (gas phase, electronic energies; products apart, ions in contact; closed-shell steps only; from a machine-learned potential)

reaction energy, barrier in kcal/mol
CC1CCC=C1ON=S | C.S=NOC1=CCC=C1 | 18 ± 1 | 80 ± 1
CC(=[OH+])c1ccc(Cl)cc1 | C.[O+]#Cc1ccc(Cl)cc1 | 21 ± 1 | 75 ± 1
CCCC(OC(C)=O)B(O)O | C.CCCC1OC(=O)OB1O | 10 ± 1 | 92 ± 1
C[C@@H](CN)[C@@](C)(O)C(C)(O)O | C.CC(O)(O)C(C)(O)/C=C/N | 15 ± 1 | 98 ± 2
CC(C)C(C)(O)/C(Cl)=C\N | C.CC(C)C(=O)/C(Cl)=C\N | -1 ± 1 | 79 ± 1
BC(CC(C)=N)ON | BC1CC(=N)NO1.C | 3 ± 1 | 85 ± 1
C=CC([SiH3])/N=C\N(C)C | C.C=C/C([SiH3])=N/C=N/C | 4 ± 1 | 68 ± 1
CC(C)(C)CC=[OH+] | C.CC(C)=CC=[OH+] | 2 ± 1 | 48 ± 1
CCC(CN)OC(C)=O | C.CCC1CNC(=O)O1 | -2 ± 1 | 85 ± 1
CC(=O)NC(CS)OC(C)=O | C.CC(=O)OC(CS)N=C=O | 19 ± 1 | 90 ± 1
C[C@@H]1C=C[C@@H](C)C1(C)O | C.C[C@@H]1C=C[C@@H](C)C1=O | 7 ± 1 | 86 ± 1
CC1CC2=C1CCCO2 | C.C1=CC2=C1CCCO2 | 59 ± 1 | 99 ± 2
CC[C@@]1(ONC)OCN[C@H]1C | C.CCC1(ONC)C=NCO1 | 13 ± 1 | 88 ± 2
C=C(C)C(=[OH+])CCOC | C.C=C(C)C(=[OH+])CC=O | 7 ± 1 | 80 ± 1
COCC(CN)OC(C)=O | C.COCC1CNC(=O)O1 | -2 ± 1 | 86 ± 1
C=C(N)P(C)C | C.CP1CC1=N | 31 ± 1 | 84 ± 1
C[BH2-]O/C(CC(C)C)=[O+]\C | C.CBOC(=O)CC(C)C | -36 ± 1 | 74 ± 1
COC1(C)NC(C)=NS1 | C.COc1nc(C)ns1 | 0 ± 1 | 92 ± 1
CC(=O)OC(CCC#N)C(C)(C)C | C.CC(=O)OC(CCC#N)=C(C)C | 21 ± 1 | 117 ± 1
C=CC(C)(O)CBr | C.C=CC(=O)CBr | 11 ± 1 | 88 ± 1
CC(=[OH+])Cc1ccccc1 | C.[O+]#CCc1ccccc1 | 22 ± 1 | 73 ± 1
CC(=[OH+])c1ccc(C(F)(F)F)cc1 | C.[O+]#Cc1ccc(C(F)(F)F)cc1 | 22 ± 1 | 73 ± 1